Computed reactions, easiest found (electronic energies, gas phase; products apart; closed-shell steps only)

reaction, barrier, reaction energy (kJ/mol)
NN[C@@H](N)[C@H](F)C=O >> N=CNN.O/C=C\F  142 ± 2  78 ± 2
NN[C@@H](N)[C@H](F)C=O >> N[C@H]1[C@H](F)[C@@H](O)N1N  203 ± 3  24 ± 2
NN[C@@H](N)[C@H](F)C=O >> NNC(N)/C(F)=C\O  227 ± 2  23 ± 2
NN[C@@H](N)[C@H](F)C=O >> NN[C@H]1N[C@@H](O)[C@H]1F  248 ± 2  45 ± 2
NN[C@@H](N)[C@H](F)C=O >> N.N/N=C/C(F)C=O  251 ± 2  40 ± 2
NN[C@@H](N)[C@H](F)C=O >> N=CC(F)C=O.NN  268 ± 2  93 ± 2
NN[C@@H](N)[C@H](F)C=O >> F.NN/C(N)=C\C=O  301 ± 2  -55 ± 2
CN(C)C(N)N(C)CNO >> CN(C=N)CNO.CNC  226 ± 3  36 ± 3
CN(C)C(N)N(C)CNO >> C/N=C\N.CN(C)CNO  344 ± 3  43 ± 3
CN(C)C(N)N(C)CNO >> C/N=C/N(C)CNO.CN  381 ± 3  36 ± 3
C=C(NO)N1CC1 >> N=C(CO)N1CC1  189 ± 9  -182 ± 2
C=C(NO)N1CC1 >> ONC1=NCCC1  210 ± 9  -176 ± 2
C=C(NO)N1CC1 >> C/C(=N/O)N1CC1  215 ± 2  -69 ± 2
C=C(NO)N1CC1 >> C=C([N-]O)[NH+]1CC1  263 ± 2  145 ± 2
C=C(NO)N1CC1 >> C=C1NCCON1  283 ± 2  -96 ± 2
C=C1COC(=C)NO1 >> N=C1CCC(=O)CO1  100 ± 2  -275 ± 2